Computed reactant, transition state and product (electronic energies, gas phase; ±0.5 kcal/mol)

C=NN1CCOC1 → C#N.C1COCN1 (loss of hydrogen cyanide)

15
reactant, positions in Å
C 1.73 -1.63 0.51
N 1.37 -0.78 -0.37
N 0.61 0.28 0.04
C -0.07 0.98 -1.06
C -1.54 0.77 -0.71
O -1.52 0.80 0.72
C -0.39 0.06 1.09
H 1.50 -1.56 1.57
H 2.35 -2.45 0.17
H 0.23 0.54 -2.00
H 0.18 2.04 -1.04
H -1.90 -0.20 -1.07
H -2.20 1.56 -1.05
H -0.07 0.42 2.07
H -0.61 -1.02 1.14

15
transition state, 56.8 kcal/mol above the reactant
C 2.18 -1.34 0.42
N 1.02 -1.42 -0.16
N 0.46 -0.10 0.24
C 0.05 0.76 -0.90
C -1.44 0.94 -0.67
O -1.58 0.82 0.74
C -0.75 -0.25 1.09
H 1.57 0.00 0.78
H 2.80 -2.23 0.27
H 0.31 0.25 -1.82
H 0.59 1.70 -0.82
H -2.01 0.14 -1.17
H -1.82 1.91 -0.97
H -0.49 -0.19 2.14
H -1.19 -1.21 0.84

15
product, -19.4 kcal/mol relative to the reactant
C 1.88 -2.30 -0.37
N 2.13 -3.33 -0.82
N 0.62 0.36 0.57
C 0.13 0.86 -0.73
C -1.41 0.89 -0.58
O -1.63 0.79 0.81
C -0.60 -0.07 1.25
H 0.99 1.14 1.09
H 1.64 -1.33 0.04
H 0.44 0.20 -1.54
H 0.54 1.85 -0.93
H -1.85 0.03 -1.09
H -1.87 1.80 -0.95
H -0.51 -0.00 2.33
H -0.83 -1.10 0.95

Bond lengths, start to saddle to product (Å; atoms in order): C1–H8 1.09, 1.51, 3.84; N2–N3 1.36, 1.49, 4.22; N3–H8 2.56, 1.24, 1.01